Computed reactant, transition state and product (gas phase, electronic energies; from a machine-learned potential, ±3 kJ/mol)

CCN(O)C(C)/N=C/CS → C/C=N/O.C/C=N\CCS

Start (Å)
C -1.736 -2.287 0.795
C -0.955 -1.578 -0.298
N -1.499 -0.236 -0.570
O -1.484 -0.008 -1.978
C -0.731 0.853 0.027
C -0.785 0.795 1.541
N 0.607 0.867 -0.575
C 1.632 1.145 0.110
C 3.013 1.203 -0.474
S 3.185 0.579 -2.157
H -2.782 -2.372 0.505
H -1.692 -1.756 1.743
H -1.334 -3.289 0.952
H -1.058 -2.131 -1.228
H 0.116 -1.539 -0.064
H -0.546 0.126 -2.190
H -1.219 1.763 -0.323
H -0.393 1.714 1.974
H -0.208 -0.043 1.932
H -1.820 0.687 1.855
H 1.583 1.399 1.173
H 3.363 2.236 -0.412
H 3.686 0.610 0.148
H 2.023 1.075 -2.595

Saddle point (Å), 168 kJ/mol above the start
C -1.091 -1.962 1.046
C -0.774 -1.325 -0.272
N -1.373 -0.194 -0.657
O -1.281 -0.051 -2.069
C -0.860 1.224 -0.034
C -1.179 1.289 1.445
N 0.438 1.260 -0.500
C 1.266 0.341 0.090
C 2.634 0.211 -0.553
S 2.569 -0.078 -2.338
H -1.947 -2.625 0.922
H -1.340 -1.235 1.811
H -0.249 -2.561 1.386
H -0.477 -1.968 -1.090
H 0.694 -0.733 -0.070
H -0.439 0.430 -2.167
H -1.493 1.918 -0.582
H -1.041 2.321 1.763
H -0.532 0.666 2.056
H -2.216 1.010 1.626
H 1.356 0.358 1.186
H 3.223 1.105 -0.355
H 3.168 -0.641 -0.135
H 1.912 1.052 -2.619

Product (Å), -19 kJ/mol from the start
C -3.549 -1.963 -1.581
C -2.355 -1.189 -2.019
N -1.634 -0.590 -1.156
O -0.568 0.076 -1.758
C 0.009 0.736 1.555
C 0.385 0.899 2.996
N 0.785 0.791 0.548
C 2.213 1.004 0.744
C 2.956 0.798 -0.563
S 2.900 -0.910 -1.169
H -4.458 -1.555 -2.020
H -3.638 -1.930 -0.498
H -3.470 -3.002 -1.900
H -2.088 -1.135 -3.073
H 2.611 0.321 1.497
H -0.072 0.425 -0.983
H -1.041 0.573 1.325
H 0.364 1.959 3.257
H 1.383 0.525 3.207
H -0.331 0.390 3.635
H 2.378 2.028 1.095
H 2.571 1.467 -1.331
H 4.013 1.016 -0.425
H 1.599 -0.918 -1.493

Changing bonds at start, saddle and product (Å; atoms numbered as listed): C2–H15 1.10, 1.60, 6.27; N3–C5 1.46, 1.63, 3.44; C8–H15 3.09, 1.23, 1.09


COc1ccc(CC(=O)N=[N+]=[N-])cc1 → COc1ccc(Cc2nnno2)cc1 (ring closure (ring of 5))

Start (Å)
C 0.371 -1.263 -2.190
C 1.772 -1.718 -1.879
O 2.779 -1.161 -2.237
N 1.764 -2.887 -1.063
N 2.921 -3.238 -0.741
N 3.920 -3.626 -0.408
C -0.191 -0.485 -1.023
C 0.239 0.812 -0.772
C -0.252 1.539 0.310
C -1.191 0.958 1.157
O -1.746 1.579 2.231
C -1.335 2.909 2.481
C -1.623 -0.348 0.920
C -1.123 -1.058 -0.157
H -0.251 -2.133 -2.393
H 0.425 -0.641 -3.080
H 0.969 1.269 -1.426
H 0.100 2.545 0.474
H -1.567 3.559 1.636
H -0.266 2.959 2.695
H -1.894 3.235 3.352
H -2.353 -0.783 1.588
H -1.460 -2.071 -0.330

Saddle point (Å), 75 kJ/mol above the start
C 0.367 -1.355 -2.097
C 1.612 -2.065 -1.643
O 2.712 -1.483 -1.565
N 1.481 -3.368 -1.279
N 2.726 -3.680 -0.885
N 3.656 -2.976 -0.883
C -0.179 -0.499 -0.981
C 0.280 0.795 -0.785
C -0.195 1.581 0.264
C -1.147 1.056 1.133
O -1.678 1.730 2.185
C -1.211 3.046 2.408
C -1.614 -0.246 0.948
C -1.130 -1.012 -0.097
H -0.359 -2.107 -2.396
H 0.624 -0.743 -2.960
H 1.026 1.205 -1.454
H 0.182 2.584 0.385
H -1.431 3.692 1.557
H -0.136 3.054 2.602
H -1.739 3.407 3.284
H -2.352 -0.635 1.634
H -1.491 -2.025 -0.228

Product (Å), 54 kJ/mol from the start
C 0.370 -1.357 -2.098
C 1.494 -2.204 -1.621
O 2.703 -1.677 -1.496
N 1.442 -3.446 -1.251
N 2.731 -3.730 -0.853
N 3.490 -2.749 -0.976
C -0.167 -0.494 -0.981
C 0.295 0.800 -0.789
C -0.177 1.589 0.259
C -1.127 1.069 1.132
O -1.658 1.744 2.181
C -1.187 3.059 2.405
C -1.596 -0.235 0.951
C -1.117 -1.004 -0.092
H -0.401 -2.028 -2.471
H 0.720 -0.739 -2.923
H 1.036 1.210 -1.462
H 0.201 2.592 0.377
H -1.405 3.707 1.554
H -0.113 3.064 2.599
H -1.715 3.419 3.280
H -2.334 -0.620 1.640
H -1.480 -2.016 -0.219

Bond lengths, start to saddle to product (Å; atoms in order): O3–N6 3.27, 1.89, 1.43


C=C(C)CC(=O)N=[N+]=[N-] → C=C(C)CN=C=O.N#N (loss of nitrogen)

Start (Å)
C 0.515 -0.228 -0.939
C 0.715 -1.206 0.188
O 1.621 -1.172 0.984
N -0.338 -2.166 0.234
N -0.220 -2.936 1.214
N -0.193 -3.667 2.065
C -0.288 0.957 -0.451
C 0.401 1.862 0.525
C -1.535 1.160 -0.878
H 0.003 -0.720 -1.761
H 1.505 0.100 -1.258
H -0.260 2.661 0.851
H 1.287 2.307 0.068
H 0.745 1.309 1.399
H -2.005 0.492 -1.586
H -2.110 2.006 -0.529

Saddle point (Å), 114 kJ/mol above the start
C 0.366 -0.223 -0.897
C 0.551 -1.200 0.331
O 1.178 -0.930 1.336
N -0.130 -2.218 -0.127
N 0.041 -3.368 1.252
N -0.031 -4.254 1.897
C -0.303 1.036 -0.424
C 0.531 1.984 0.383
C -1.582 1.268 -0.730
H -0.193 -0.682 -1.708
H 1.390 -0.052 -1.230
H -0.052 2.852 0.683
H 1.388 2.326 -0.199
H 0.922 1.485 1.268
H -2.159 0.562 -1.311
H -2.078 2.170 -0.400

Product (Å), -223 kJ/mol from the start
C 0.170 -0.227 -1.183
C 1.157 -0.998 0.945
O 1.694 -1.028 1.988
N 0.585 -1.103 -0.106
N 0.379 -3.960 2.077
N 0.446 -4.711 2.874
C -0.521 1.019 -0.702
C 0.277 1.939 0.171
C -1.774 1.279 -1.076
H -0.493 -0.797 -1.828
H 1.055 0.040 -1.766
H -0.269 2.859 0.367
H 1.227 2.193 -0.300
H 0.508 1.478 1.132
H -2.328 0.591 -1.699
H -2.275 2.187 -0.767

Bond lengths, start to saddle to product (Å; atoms in order): C1–C2 1.51, 1.58, 2.47; N4–N5 1.25, 1.80, 3.60; C1–N4 2.42, 2.20, 1.45